Lowest calculated barriers found (electronic energies, gas phase; products apart; machine-learned potential)

CC[C@H](C)[C@@](C)(N)S

| product | barrier (kcal/mol) | reaction energy (kcal/mol) | kind |
|---|---|---|---|
| CC[C@H](C)[C@@](C)([NH3+])[S-] | 29 ± 1 | 20 ± 1 | [1,3] hydrogen shift |
| CC(N)=S.CCCC | 70 ± 1 | 3 ± 1 |  |
| C.CCC(C)C(N)=S | 73 ± 1 | -2 ± 1 | loss of methane |
| CC/C(C)=C(/C)N.S | 73 ± 1 | 16 ± 1 | loss of hydrogen sulfide |


O=C(Cl)OC12C=[PH]1O2

| product | barrier (kcal/mol) | reaction energy (kcal/mol) | kind |
|---|---|---|---|
| O=C(Cl)OC(=O)C=P | 23 ± 1 | -10 ± 1 |  |
| O=C(Cl)OC1=[O+][P-]C1 | 38 ± 1 | 29 ± 1 |  |
| O=C(Cl)OC12CP1O2 | 39 ± 1 | 18 ± 2 | [1,2] hydrogen shift |
| O=C=CPOC(=O)Cl | 53 ± 1 | -24 ± 1 |  |
| C1=C2O[PH]=12.O=C(O)Cl | 72 ± 1 | 80 ± 1 |  |